Lowest calculated barriers found (electronic energies, gas phase; reactants and products apart; closed-shell steps only)

product, reaction energy, barrier (eV)

# FC(F)(F)OC[C@@H](Br)[C@@H]1CO1
O=CCC(Br)COC(F)(F)F	-0.98 ± 0.03	2.59 ± 0.09
CC(=O)C(Br)COC(F)(F)F	-1.17 ± 0.03	2.70 ± 0.09
OC/C=C(\Br)COC(F)(F)F	-0.38 ± 0.03	2.85 ± 0.03


# CSC(P)/C(F)=C\O
CS.O=C/C(F)=C/P	0.44 ± 0.02	1.38 ± 0.03
C=S.OC/C(F)=C\P	1.08 ± 0.03	2.04 ± 0.02
CS.O/C=C(/F)C=P	0.76 ± 0.02	2.46 ± 0.03


# C[C@@H]1O[C@H](N)OC=C1CCl
C/C=C(/C=O)CCl.NC=O	0.09 ± 0.03	1.03 ± 0.03
CC(OC=N)/C(=C\O)CCl	0.25 ± 0.03	1.56 ± 0.03
CC(O)/C(=C\OC=N)CCl	0.56 ± 0.03	2.99 ± 0.03
C[C@@H]1O[C@@H]2N[C@@H](O2)[C@H]1CCl	0.74 ± 0.03	3.76 ± 0.03


# O=C1CCSC1(Cl)N=S
ClC12CCSC1=NSO2	-0.97 ± 0.09	0.88 ± 0.09
N#SOC1=C(Cl)SCC1	0.35 ± 0.09	0.96 ± 0.09
O=C(CC=S)/C(Cl)=N\S	-0.16 ± 0.09	1.18 ± 0.09
O=C1CCSC(Cl)=NS1	-1.05 ± 0.09	1.36 ± 0.09
O=C(CC[S-])C(Cl)=[N+]=S	0.95 ± 0.09	1.44 ± 0.09
O=C=CCS/C(Cl)=N\S	-0.01 ± 0.09	1.45 ± 0.09
ClC12NSOC1=CCS2	-0.10 ± 0.09	1.85 ± 0.09


# C1=CCC=C1.FC(F)(F)CCBr
FC(F)(F)C[C@@H](Br)[C@H]1C=CCC1	-0.87 ± 0.04	2.27 ± 0.04
FC(F)(F)[C@@H](CBr)[C@@H]1C=CCC1	-0.75 ± 0.04	2.30 ± 0.04
FC(F)(F)[C@@H](CBr)[C@H]1C=CCC1	-0.75 ± 0.04	2.39 ± 0.04
FC(F)(F)CC(Br)C1CC=CC1	-0.85 ± 0.04	3.78 ± 0.04
F[C@@H]1C=CC[C@@H]1C(F)(F)CCBr	-0.41 ± 0.04	4.29 ± 0.09


# C=CC(=C)C.NCCCBr
CC(C)=CCC(CN)CBr	-0.95 ± 0.03	2.26 ± 0.09
CC(C)=CCC(Br)CCN	-1.00 ± 0.03	2.37 ± 0.09
C=C(C)CCC(Br)CCN	-0.89 ± 0.03	3.81 ± 0.03